Calculated reaction energies (electronic energies, gas phase; relative to separate molecules; ±0.8 kcal/mol)

Reactant: C=C=C/C=C/C.CC1(O)CN1F
Product: C=C/C=C\[C@@H](C)[C@H]1N(F)[C@]1(C)O
Reaction energy: -34.3 kcal/mol

Reactant: C=C=C/C=C/C.CC1(O)CN1F
Product: C=C(/C=C\CC)OC1(C)CN1F
Reaction energy: -26.5 kcal/mol

Reactant: C=C=C/C=C/C.CC1(O)CN1F
Product: C=C(C/C=C/C)OC1(C)CN1F
Reaction energy: -26.8 kcal/mol

Reactant: C=C=C/C=C/C.CC1(O)CN1F
Product: C=C(/C=C\CC)CC1(O)CN1F
Reaction energy: -32.5 kcal/mol